Computed reactions, easiest found (electronic energies, gas phase; reactants and products apart; closed-shell steps only)

reaction, barrier, reaction energy (kcal/mol)
N=C=C1CC=NC1=C=O>>N#CC1=C(C=O)N=CC1  38.5 ± 0.6  -32.3 ± 0.6
N=C=C1CC=NC1=C=O>>O=C=C1N=CCC12C=N2  61.8 ± 0.6  15.4 ± 0.6
N=C=C1CC=NC1=C=O>>N=C=C1C=CN=C1C=O  69.7 ± 0.7  -20.8 ± 0.7
C/C=C(\CC)[C@H]1O[C@H]1OC>>C/C=C(\CC)C(=O)COC  53.3 ± 0.4  -20.8 ± 0.4
CC#CC(C)(O)COC>>C=C=C=C(C)COC.O  70.3 ± 0.4  23.0 ± 0.4
CC#CC(C)(O)COC>>C=C(C#CC)COC.O  72.0 ± 0.4  13.2 ± 0.4
CC#CC(C)(O)COC>>CC#C/C(C)=C/OC.O  72.3 ± 0.4  8.4 ± 0.4
CC#CC(C)(O)COC>>C#CC.COCC(C)=O  81.8 ± 0.4  13.9 ± 0.4
CC#CC(C)(O)COC>>C#CC.CO/C=C(/C)O  84.1 ± 0.4  20.7 ± 0.4
CC#CC(C)(O)COC>>C.CC#CC(=O)COC  91.0 ± 0.4  11.7 ± 0.4
CC#CC(C)(O)COC>>CC#CC(C)=O.COC  94.2 ± 0.4  13.7 ± 0.4
C=C(CC)[C@]1(CC)[C@@H](C)N1C>>C=NC(C)/C(CC)=C(/C)CC  48.2 ± 0.8  -11.9 ± 0.8
Cl/C(Br)=C1\OP1.NSC=S>>NS[C@H]1SPC(=O)[C@@]1(Cl)Br  8.3 ± 0.7  -58.3 ± 0.7
C=C(C=S)N(C)CCl>>CN(CCl)C1=CSC1  29.6 ± 0.6  -0.1 ± 0.6
C=C(C=S)N(C)CCl>>CN(CCl)[C@]12C[C@H]1S2  39.7 ± 0.6  23.4 ± 0.6
C=C(C=S)N(C)CCl>>CC(=C/[S-])/[N+](C)=C/Cl  46.5 ± 0.6  17.1 ± 0.6
C=C(C=S)N(C)CCl>>C=[N+](CCl)/C(C)=C\[S-]  47.5 ± 0.6  16.4 ± 0.6
C=C(C=S)N(C)CCl>>C=C1CSCN1CCl  58.3 ± 2.1  -16.0 ± 0.6
C=C(C=S)N(C)CCl>>CN(CCl)C1CC1=S  66.4 ± 0.7  18.3 ± 0.6
CCC1(Br)CCC1>>Br.CC=C1CCC1  47.9 ± 0.5  23.9 ± 0.5
CCC1(Br)CCC1>>Br.CCC1=CCC1  48.7 ± 0.5  25.6 ± 0.5
CCC1(Br)CCC1>>CCC1(CBr)CC1  56.3 ± 0.5  3.2 ± 0.5
CCC1(Br)CCC1>>C=C.C=C(Br)CC  70.5 ± 2.1  24.9 ± 0.5
C=C(N)SC=O.O=C1CCPO1>>N=C(CC1(O)CCPO1)SC=O  24.5 ± 0.8  -8.1 ± 0.8
C=C(N)SC=O.O=C1CCPO1>>C=C(NC(=O)CCPO)SC=O  30.9 ± 0.8  -7.9 ± 0.8
C=C(N)SC=O.O=C1CCPO1>>CC(N)(OC1=CCPO1)SC=O  35.4 ± 0.8  7.9 ± 0.9
C=C(N)SC=O.O=C1CCPO1>>C=C(N)SC(O)OC1=CCPO1  44.2 ± 0.9  17.0 ± 0.8
C=C(N)SC=O.O=C1CCPO1>>N=C(COC1CCPO1)SC=O  56.8 ± 0.8  5.4 ± 0.8